Easiest reactions found, calculated (gas phase, no zero-point energy; relative to separate molecules; closed-shell steps only; machine-learned potential, ±0.8 kcal/mol)

Start: C/C=C1/ON1C.O=C(Cl)OCF
  C=C[C@]1([C@@](O)(Cl)OCF)ON1C   activation energy 55.8 kcal/mol, ΔE -8.2 kcal/mol  (addition)
  C[C@H](Cl)[C@@]1(C(=O)OCF)ON1C   activation energy 57.4 kcal/mol, ΔE -29.5 kcal/mol